Lowest calculated barriers found (electronic energies, gas phase; reactants and products apart; closed-shell steps only)

{
 "reactant": "C/C(O)=C(/C)F.C[Si](C)(N)N=S",
 "reactions_ev": [
  {
   "product": "C=C(O)C(C)(F)SN[Si](C)(C)N",
   "barrier": -0.19,
   "reaction_energy": -2.11,
   "error": 0.09,
   "type": "addition"
  },
  {
   "product": "C[C@@H](F)[C@@](C)(O)N[Si](C)(C)N=S",
   "barrier": 2.72,
   "reaction_energy": -1.02,
   "error": 0.09,
   "type": "addition"
  }
 ]
}

* * *

{
 "reactant": "C/C=C(/[SiH2]N)C(=O)Cl",
 "reactions_ev": [
  {
   "product": "C=C/C([SiH2]N)=C(\\O)Cl",
   "barrier": 1.69,
   "reaction_energy": 0.77,
   "error": 0.02,
   "type": "[1,5] hydrogen shift"
  },
  {
   "product": "C=CC(=C=O)[SiH2]N.Cl",
   "barrier": 1.69,
   "reaction_energy": 0.87,
   "error": 0.03,
   "type": "loss of hydrogen chloride"
  },
  {
   "product": "CC1OC(Cl)=C1[SiH2]N",
   "barrier": 2.29,
   "reaction_energy": 1.17,
   "error": 0.02,
   "type": "ring closure (ring of 4)"
  }
 ]
}

* * *

{
 "reactant": "C=CC(O)(Cl)Br.F[C@@H]1[C@@H]2SN12",
 "reactions_ev": [
  {
   "product": "C=CC(=O)Br.Cl.F[C@@H]1[C@@H]2SN12",
   "barrier": 0.53,
   "reaction_energy": -0.11,
   "error": 0.03,
   "type": "loss of hydrogen chloride"
  }
 ]
}

* * *

{
 "reactant": "FCC1CCNCC1",
 "reactions_ev": [
  {
   "product": "C=C1CCNCC1.F",
   "barrier": 2.79,
   "reaction_energy": 0.5,
   "error": 0.03,
   "type": "loss of hydrogen fluoride"
  },
  {
   "product": "C1CN2CCC1C2.F",
   "barrier": 2.98,
   "reaction_energy": 0.44,
   "error": 0.03,
   "type": "loss of hydrogen fluoride"
  },
  {
   "product": "FCC1[CH-]C[NH2+]CC1",
   "barrier": 3.17,
   "reaction_energy": 2.93,
   "error": 0.03,
   "type": "hydrogen shift"
  },
  {
   "product": "C=CC(CF)CCN",
   "barrier": 3.23,
   "reaction_energy": 0.78,
   "error": 0.03
  },
  {
   "product": "CC1(F)CCNCC1",
   "barrier": 3.35,
   "reaction_energy": -0.32,
   "error": 0.02
  },
  {
   "product": "CC1CC=NCC1.F",
   "barrier": 3.78,
   "reaction_energy": 0.21,
   "error": 0.03,
   "type": "loss of hydrogen fluoride"
  },
  {
   "product": "C1C[C@@H]2C[C@@H]2CN1.F",
   "barrier": 3.81,
   "reaction_energy": 0.99,
   "error": 0.03,
   "type": "loss of hydrogen fluoride"
  },
  {
   "product": "C=NCCC(C)CF",
   "barrier": 4.9,
   "reaction_energy": 0.71,
   "error": 0.03
  },
  {
   "product": "C[C@@H]1NCC[C@@H]1CF",
   "barrier": 5.62,
   "reaction_energy": 0.15,
   "error": 0.09
  }
 ]
}

* * *

{
 "reactant": "N/C(=C(/O)NO)C1CC1",
 "reactions_ev": [
  {
   "product": "N=C(O)C(=N)C1CC1.O",
   "barrier": 0.75,
   "reaction_energy": -1.74,
   "error": 0.03,
   "type": "loss of water"
  },
  {
   "product": "CC/C=C(\\N)C(=O)NO",
   "barrier": 1.77,
   "reaction_energy": -1.47,
   "error": 0.03
  }
 ]
}

* * *

{
 "reactant": "CC1=C2OC[C@@]2(Br)O[C@@H]1C",
 "reactions_ev": [
  {
   "product": "C[C@H]1OC2=C(OC2)[C@@]1(C)Br",
   "barrier": 1.51,
   "reaction_energy": 0.6,
   "error": 0.03,
   "type": "[1,3] shift of a group"
  },
  {
   "product": "C=C(Br)OC(C)C(C)=C=O",
   "barrier": 1.78,
   "reaction_energy": -0.74,
   "error": 0.03
  },
  {
   "product": "C=O.CC1=C=C(Br)OC1C",
   "barrier": 3.13,
   "reaction_energy": 1.77,
   "error": 0.09,
   "type": "retro-[2+2] cycloaddition"
  },
  {
   "product": "COc1c(Br)oc(C)c1C",
   "barrier": 3.42,
   "reaction_energy": -1.26,
   "error": 0.03
  }
 ]
}

* * *

{
 "reactant": "C=NN1C=C([C@@H](C)Br)[C@@H]1C",
 "reactions_ev": [
  {
   "product": "C=N/N=C/C(=C/C)C(C)Br",
   "barrier": 1.15,
   "reaction_energy": -0.75,
   "error": 0.03,
   "type": "ring opening"
  },
  {
   "product": "C=N/N=C/C(=C\\C)C(C)Br",
   "barrier": 1.26,
   "reaction_energy": -0.82,
   "error": 0.03,
   "type": "ring opening"
  },
  {
   "product": "C#N.C[C@@H]1N=C[C@H]1[C@@H](C)Br",
   "barrier": 1.89,
   "reaction_energy": -0.77,
   "error": 0.03,
   "type": "loss of hydrogen cyanide"
  },
  {
   "product": "C#N.C[C@@H]1NC=C1[C@@H](C)Br",
   "barrier": 2.58,
   "reaction_energy": -0.48,
   "error": 0.03,
   "type": "loss of hydrogen cyanide"
  }
 ]
}

* * *

{
 "reactant": "N/C=C(/F)CO.N=C(N)CF",
 "reactions_ev": [
  {
   "product": "N=CC(F)(CO)C(N)(N)CF",
   "barrier": 0.92,
   "reaction_energy": -0.82,
   "error": 0.03,
   "type": "addition"
  },
  {
   "product": "N=C(CF)N[C@@H](N)[C@@H](F)CO",
   "barrier": 1.28,
   "reaction_energy": -1.16,
   "error": 0.03,
   "type": "addition"
  },
  {
   "product": "N=C(N)CF.N=CC(F)CO",
   "barrier": 1.48,
   "reaction_energy": -0.17,
   "error": 0.03
  },
  {
   "product": "N/C(=C\\F)N[C@@H](N)[C@@H](F)CO",
   "barrier": 1.87,
   "reaction_energy": -0.51,
   "error": 0.03,
   "type": "addition"
  },
  {
   "product": "N=C[C@@](F)(CO)N[C@H](N)CF",
   "barrier": 2.31,
   "reaction_energy": -0.52,
   "error": 0.03,
   "type": "addition"
  }
 ]
}